Computed reactions, easiest found (electronic energies, gas phase; reactants and products apart; closed-shell steps only; machine-learned potential)

Start: C=C(C)P(C)Cl.N#COC(N)F
* C=C(C/N=C/OC(N)F)P(C)Cl, reaction energy -18.9 ± 0.8 kcal/mol, barrier 43.4 ± 0.8 kcal/mol
* C[C@@H](CN[C@H](F)OC#N)P(C)Cl, reaction energy -14.8 ± 0.8 kcal/mol, barrier 56.8 ± 0.8 kcal/mol
* CP(Cl)C(C)(C)NC(F)OC#N, reaction energy -15.6 ± 0.8 kcal/mol, barrier 58.5 ± 0.8 kcal/mol
* C[C@@H](CN[C@@H](F)OC#N)P(C)Cl, reaction energy -15.1 ± 0.8 kcal/mol, barrier 59.8 ± 0.9 kcal/mol

---

Start: C=C(S)C(N)CCC
* CCCC(N)C(C)=S, reaction energy -4.0 ± 0.6 kcal/mol, barrier 57.4 ± 0.6 kcal/mol
* C=C1SC1(N)CCC.[H][H], reaction energy 34.5 ± 0.6 kcal/mol, barrier 58.9 ± 0.6 kcal/mol
* CCC[C@@H]1N[C@@]1(C)S, reaction energy 8.7 ± 0.6 kcal/mol, barrier 73.9 ± 2.1 kcal/mol
* C=C(S)C=N.CCC, reaction energy 18.1 ± 0.6 kcal/mol, barrier 105.4 ± 0.6 kcal/mol

---

Start: CCC1=C(F)SSC=C1
* CC/C(=C/C=S)C(F)=S, reaction energy 11.8 ± 0.6 kcal/mol, barrier 24.9 ± 0.7 kcal/mol
* CCC1=C(F)SC1C=S, reaction energy 21.1 ± 0.6 kcal/mol, barrier 54.4 ± 0.6 kcal/mol
* C/C=C1/[C@@H]2CSS[C@]12F, reaction energy 24.9 ± 0.6 kcal/mol, barrier 94.5 ± 2.1 kcal/mol

---

Start: CN1OCC1(C)CC=O
* C/N=C(\C)CC=O.C=O, reaction energy -25.0 ± 0.7 kcal/mol, barrier 38.5 ± 2.1 kcal/mol
* C/N=C(/C)CC=O.C=O, reaction energy -23.8 ± 0.7 kcal/mol, barrier 39.0 ± 2.1 kcal/mol
* CN1OCC1(C)/C=C\O, reaction energy 8.8 ± 0.6 kcal/mol, barrier 72.0 ± 0.6 kcal/mol

---

Start: Br.[O-][N+]1=NCCC1
* C1CN=NC1.OBr, reaction energy 8.4 ± 0.6 kcal/mol, barrier 40.0 ± 0.5 kcal/mol

---

Start: CPNCC1CCSC(=O)O1
* CPN1CC(CCS)OC1=O, reaction energy -9.9 ± 0.8 kcal/mol, barrier 39.1 ± 0.8 kcal/mol
* CPNC/C=C/CSC(=O)O, reaction energy 6.4 ± 0.8 kcal/mol, barrier 69.5 ± 0.8 kcal/mol
* CPNCC(=O)CCSC=O, reaction energy 11.5 ± 0.8 kcal/mol, barrier 75.9 ± 0.8 kcal/mol
* C=CC(CNPC)OC(=O)S, reaction energy 16.4 ± 0.8 kcal/mol, barrier 81.8 ± 2.1 kcal/mol
* CPNCC(CC=S)OC=O, reaction energy 20.6 ± 0.8 kcal/mol, barrier 83.2 ± 0.8 kcal/mol
* C=NPC.O=C1OCCCS1, reaction energy 28.1 ± 0.8 kcal/mol, barrier 112.5 ± 0.8 kcal/mol